Calculated reaction energies (electronic energies, gas phase; products apart; from a machine-learned potential, ±0.6 kcal/mol)

reactant: CNNS/C=C(\C)Cl
product: CC(Cl)C=S.CN=N
reaction energy: 8.1 kcal/mol

reactant: CNNS/C=C(\C)Cl
product: C/C(Cl)=C\S.CN=N
reaction energy: 7.4 kcal/mol

reactant: CNNS/C=C(\C)Cl
product: CN1NSCC1(C)Cl
reaction energy: -18.7 kcal/mol